Calculated reaction energies (gas phase, no zero-point energy; relative to separate molecules; products apart, ions in contact; closed-shell steps only; from a machine-learned potential, ±0.6 kcal/mol)

From C/[O+]=C/C(F)(F)F

| product | reaction energy (kcal/mol) |
|---|---|
| COC(F)[C+](F)F | +27.2 |
| C[O+]=C=C(F)F.F | +49.7 |

From CN/C(C=O)=C(\C)Cl

| product | reaction energy (kcal/mol) |
|---|---|
| C/N=C1/[C@@H](O)[C@]1(C)Cl | +32.0 |
| C=C=C(C=O)NC.Cl | +33.6 |
| C=C(Cl)/C(C=O)=N/C.[H][H] | +41.6 |
| C=C(Cl)/C(=C/O)NC | +7.6 |

From CC(S)C(N)N.CCSNC

| product | reaction energy (kcal/mol) |
|---|---|
| CC=S=NC.CCC(N)N.S | +42.9 |